Easiest calculated reactions found for C[Si](C)(Cl)CC(F)F, by partner (electronic energies, gas phase; reactants and products apart; closed-shell steps only; from a machine-learned potential, ±0.7 kcal/mol)

| partner | products | barrier (kcal/mol) | reaction energy (kcal/mol) |
|---|---|---|---|
| hydrogen bromide | C[Si](C)(Cl)CC(F)Br.F | 37.9 | +1.1 |
| hydrogen chloride | C.C[Si](Cl)(Cl)CC(F)F | 43.7 | -23.6 |
| ethanol | C.CCO[Si](C)(Cl)CC(F)F | 45.5 | -27.8 |
| methanethiol | C.CS[Si](C)(Cl)CC(F)F | 56.1 | -16.2 |